Computed reactant, transition state and product (gas phase, electronic energies; ±2 kJ/mol)

C=CC1=CCCS1(=O)=O → C=CC1=S(=O)(O)CC=C1 ([1,5] hydrogen shift)

Reactant (Å):
C 0.106 1.579 1.358
C 1.040 1.641 0.147
C 0.840 0.381 -0.653
C -0.212 -0.380 -0.343
S -1.149 0.368 0.956
O -2.295 1.016 0.384
O -1.334 -0.549 2.042
C -0.699 -1.618 -0.944
C 0.093 -2.510 -1.544
H -0.400 2.514 1.579
H 0.612 1.206 2.244
H 0.817 2.506 -0.478
H 2.077 1.737 0.467
H 1.501 0.145 -1.477
H -1.764 -1.801 -0.867
H -0.316 -3.405 -1.987
H 1.164 -2.369 -1.595

Transition state (Å), 256 kJ/mol above it:
C 0.283 1.448 1.469
C 0.892 1.681 0.084
C 0.913 0.418 -0.581
C -0.055 -0.485 -0.180
S -1.047 0.462 0.857
O -1.671 1.549 -0.027
O -1.988 -0.189 1.702
C -0.495 -1.757 -0.717
C 0.232 -2.545 -1.518
H -0.139 2.321 1.961
H 0.904 0.850 2.137
H -0.617 1.970 -0.351
H 1.725 2.361 -0.008
H 1.560 0.213 -1.422
H -1.484 -2.080 -0.412
H -0.171 -3.477 -1.883
H 1.237 -2.283 -1.818

Product (Å), at 175 kJ/mol:
C 0.336 1.473 1.499
C 1.417 1.340 0.467
C 1.192 0.319 -0.381
C -0.037 -0.439 -0.185
S -0.936 0.366 0.913
O -2.015 1.383 0.231
O -1.743 -0.284 1.898
C -0.527 -1.602 -0.889
C 0.115 -2.249 -1.874
H -0.100 2.464 1.610
H 0.628 1.091 2.479
H -1.681 1.605 -0.648
H 2.284 1.978 0.468
H 1.873 0.045 -1.174
H -1.490 -1.976 -0.563
H -0.323 -3.123 -2.329
H 1.084 -1.932 -2.233

Bond lengths, start to saddle to product (Å; atoms in order): C2–H12 1.09, 1.60, 3.30; O6–H12 3.56, 1.18, 0.97


CNCC(C)[SiH3] → C=CC.CN[SiH3] (loss of propene)

Reactant (Å):
C -1.808 -0.549 -1.457
N -1.464 0.528 -0.543
C -0.771 0.067 0.652
C 0.681 -0.300 0.346
C 1.458 -0.512 1.644
Si 1.434 1.035 -0.749
H -0.901 -0.968 -1.892
H -2.361 -1.364 -0.973
H -2.412 -0.156 -2.273
H -2.304 1.022 -0.276
H -0.771 0.888 1.370
H -1.278 -0.787 1.129
H 0.700 -1.236 -0.222
H 1.527 0.414 2.216
H 0.961 -1.252 2.277
H 2.471 -0.861 1.455
H 1.077 2.373 -0.233
H 1.031 0.910 -2.163
H 2.909 0.900 -0.693

Transition state (Å), 199 kJ/mol above it:
C -1.487 -0.583 -1.711
N -1.096 0.433 -0.724
C -0.729 -0.442 0.909
C 0.664 -0.628 0.843
C 1.586 -0.040 1.885
Si 0.653 0.963 -0.860
H -0.813 -1.435 -1.610
H -2.505 -0.922 -1.526
H -1.417 -0.204 -2.730
H -1.745 1.218 -0.780
H -1.114 0.297 1.604
H -1.419 -1.257 0.721
H 0.990 -1.575 0.425
H 1.145 0.850 2.335
H 1.807 -0.744 2.690
H 2.541 0.266 1.448
H 1.048 1.913 0.193
H 0.357 1.897 -2.012
H 1.714 0.145 -1.486

Product (Å), at 15 kJ/mol:
C -1.647 -0.113 -2.253
N -1.215 0.930 -1.337
C -0.541 -1.047 1.536
C 0.769 -1.285 1.564
C 1.781 -0.367 2.169
Si 0.413 1.430 -1.196
H -0.861 -0.863 -2.334
H -2.535 -0.616 -1.870
H -1.867 0.253 -3.259
H -1.942 1.585 -1.102
H -0.958 -0.147 1.969
H -1.231 -1.737 1.071
H 1.146 -2.194 1.109
H 1.303 0.508 2.607
H 2.352 -0.874 2.948
H 2.495 -0.027 1.418
H 0.539 2.238 0.033
H 0.919 2.252 -2.324
H 1.258 0.223 -1.132

Bond lengths, start to saddle to product (Å; atoms in order): N2–C3 1.46, 1.89, 3.55; C4–Si6 1.88, 2.33, 3.89; N2–Si6 2.95, 1.83, 1.71


COC(C)(CCl)[SiH2]C → COC(C)(Cl)C[SiH2]C

Reactant (Å):
C -0.084 2.055 1.545
O 0.466 0.755 1.554
C 0.455 0.050 0.303
C 0.863 0.922 -0.879
C 1.419 -1.103 0.499
Cl 3.130 -0.589 0.647
Si -1.284 -0.714 0.064
C -1.433 -1.640 -1.551
H -0.128 2.369 2.584
H -1.094 2.074 1.127
H 0.542 2.756 0.991
H 1.010 0.299 -1.761
H 0.104 1.668 -1.116
H 1.802 1.431 -0.665
H 1.184 -1.635 1.417
H 1.380 -1.786 -0.347
H -1.535 -1.619 1.205
H -2.281 0.377 0.095
H -2.448 -2.022 -1.667
H -1.222 -0.991 -2.400
H -0.754 -2.491 -1.593

Transition state (Å), 173 kJ/mol above it:
C -0.095 2.261 1.540
O 0.358 0.908 1.556
C 0.575 0.297 0.385
C 0.756 1.085 -0.868
C 0.984 -1.020 0.448
Cl 3.495 -0.664 0.480
Si -1.198 -1.085 0.101
C -1.349 -1.967 -1.522
H -0.203 2.538 2.582
H -1.058 2.342 1.036
H 0.638 2.907 1.064
H 0.803 0.415 -1.723
H -0.012 1.836 -1.026
H 1.738 1.557 -0.779
H 1.076 -1.512 1.402
H 1.293 -1.520 -0.456
H -1.516 -1.903 1.281
H -2.031 0.133 0.127
H -2.388 -2.246 -1.698
H -1.030 -1.325 -2.344
H -0.742 -2.872 -1.537

Product (Å), at -49 kJ/mol:
C 0.620 2.462 1.392
O 0.411 1.059 1.416
C 0.980 0.328 0.391
C 0.692 0.877 -0.994
C 0.537 -1.107 0.587
Cl 2.825 0.368 0.579
Si -1.295 -1.449 0.279
C -1.609 -1.883 -1.508
H 0.256 2.832 2.344
H 0.060 2.935 0.584
H 1.681 2.692 1.292
H 1.059 0.182 -1.746
H -0.387 0.997 -1.112
H 1.174 1.837 -1.150
H 0.781 -1.387 1.613
H 1.123 -1.753 -0.069
H -1.676 -2.597 1.128
H -2.116 -0.286 0.671
H -2.659 -2.123 -1.671
H -1.346 -1.062 -2.175
H -1.019 -2.753 -1.799

Changing bonds at start, saddle and product (Å; atoms numbered as listed): C3–Si7 1.91, 2.27, 2.89; C5–Cl6 1.79, 2.54, 2.72; C3–Cl6 2.77, 3.07, 1.86; C5–Si7 2.77, 2.21, 1.89